Reactions found by calculation (gas phase, electronic energies; relative to separate molecules; closed-shell steps only)

reactant: C[PH:1]C(CCN)[N:2]=O
product: C[P:1]1C(CCN)[NH+:2]1[O-]
bonds: broken P1–H3; formed P1–N2, N2–H3
barrier: 1.24 ± 0.02 eV
reaction energy: 0.39 ± 0.02 eV

reactant: C[PH:1][CH:2](CCN)[N:3]=O
product: C[P:1]([CH2:2]CCN)#[N+:3][O-]
bonds: broken P1–H4, C2–N3; formed P1–N3, C2–H4
barrier: 2.54 ± 0.03 eV
reaction energy: -0.18 ± 0.09 eV

reactant: CP[CH:1](CCN)N=[O:2]
product: CP/[C:1](CCN)=N\[OH:2]
bonds: broken C1–H3; formed O2–H3
barrier: 2.61 ± 0.03 eV
reaction energy: -0.68 ± 0.03 eV

---

reactant: Cl[C:2]1=C([SH:1])CS1.S=c1o[cH:3][cH:4]n1Cl
product: S=C1O[CH2:3][C@@H:4]([C@@:2]2(Cl)SCC2=[S:1])N1Cl
bonds: broken S1–H5; formed C2–C4, H5–C3
barrier: 0.86 ± 0.04 eV
reaction energy: -1.06 ± 0.04 eV

reactant: Cl[C:2]1=C([SH:1])CS1.S=c1o[cH:3][cH:4]n1Cl
product: S=C1O[CH2:3][C@H:4]([C@@:2]2(Cl)SCC2=[S:1])N1Cl
bonds: broken S1–H5; formed C2–C4, H5–C3
barrier: 0.90 ± 0.04 eV
reaction energy: -1.02 ± 0.04 eV

reactant: Cl[C:2]1=C([SH:1])CS1.S=c1o[cH:3][cH:4]n1Cl
product: S=C1O[C@H:3]([C@:2]2(Cl)SCC2=[S:1])[CH2:4]N1Cl
bonds: broken S1–H5; formed C2–C3, H5–C4
barrier: 0.90 ± 0.04 eV
reaction energy: -1.14 ± 0.04 eV

reactant: Cln1cco[c:4]1=[S:3].SC1=[C:1](Cl)S[CH2:2]1
product: SC1=[CH:2]S[C@:1]1(Cl)[C@@:4]1([SH:3])OC=CN1Cl
bonds: broken C2–H5; formed C1–C4, H5–S3
barrier: 2.09 ± 0.04 eV
reaction energy: 0.13 ± 0.04 eV

---

reactant: [O-]/C=C1/[CH:1](F)[CH2:2]1
product: O=C/C(=[CH:1]\F)[CH2-:2]
bonds: broken C1–C2
barrier: 1.12 ± 0.02 eV
reaction energy: 0.29 ± 0.02 eV

---

reactant: C/C(=C(\C#N)N=[CH2:1])[SiH2:2]C
product: CC(/C(C#N)=N/[CH3:1])=[SiH:2]\C
bonds: broken Si2–H3; formed C1–H3
barrier: 2.58 ± 0.03 eV
reaction energy: 0.74 ± 0.03 eV

reactant: C=N/[C:1](C#N)=[C:2](/C)[SiH2:3]C
product: C=N[C@@:1]1(C#N)[C@H:2](C)[Si@H:3]1C
bonds: broken Si3–H4; formed C1–Si3, C2–H4
barrier: 2.61 ± 0.03 eV
reaction energy: 0.56 ± 0.03 eV

reactant: C/C(=C(\C#N)N=[CH2:1])[SiH2:2]C
product: CC(/C(C#N)=N/[CH3:1])=[SiH:2]/C
bonds: broken Si2–H3; formed C1–H3
barrier: 2.61 ± 0.03 eV
reaction energy: 0.74 ± 0.03 eV

reactant: C/[C:2](=C(\C#N)N=[CH2:1])[SiH2:3]C
product: C[C@@H:2]1C(C#N)=N[CH2:1][Si@@H:3]1C
bonds: broken Si3–H4; formed C1–Si3, C2–H4
barrier: 2.75 ± 0.03 eV
reaction energy: -0.74 ± 0.03 eV

reactant: C/[C:2]([SiH2][CH3:3])=C(\C#N)N=[CH2:1]
product: C[CH:2]1[SiH2][CH2:3][CH2:1]N=C1C#N
bonds: broken C3–H4; formed C1–C3, C2–H4
barrier: 3.74 ± 0.03 eV
reaction energy: -0.40 ± 0.03 eV

reactant: C[SiH2]/C(=C(/C#N)N=[CH2:1])[CH3:2]
product: C[SiH2]C(/C(C#N)=N/[CH3:1])=[CH2:2]
bonds: broken C2–H3; formed C1–H3
barrier: 3.78 ± 0.03 eV
reaction energy: 0.03 ± 0.03 eV